Calculated reactions, lowest barriers found (gas phase, electronic energies; reactants and products apart)

C/N=N/CCS.C[C@@]1(Cl)S[C@@H]1N
1. C/N=[N+](/CCS)[C@@](C)(Cl)[C@@H](N)[S-]; barrier 213 ± 9 kJ/mol; ΔE = 95 ± 4 kJ/mol

CC1=C(C(C)Br)[SiH2]NC1
1. Br.C=C1CN[SiH2]/C1=C\C; barrier 147 ± 3 kJ/mol; ΔE = 107 ± 3 kJ/mol
2. Br.C=C1CN[SiH2]/C1=C/C; barrier 179 ± 3 kJ/mol; ΔE = 113 ± 3 kJ/mol
3. Br.C/C=C1\[SiH2]NC=C1C; barrier 214 ± 3 kJ/mol; ΔE = 63 ± 3 kJ/mol
4. CC1=C(C(C)Br)[SiH-][NH2+]C1; barrier 301 ± 3 kJ/mol; ΔE = 141 ± 3 kJ/mol
5. C/C(=C\C(C)Br)CN=[SiH2]; barrier 339 ± 3 kJ/mol; ΔE = 198 ± 3 kJ/mol

CC[SiH2]O.NNC#CCl
1. CC[SiH](O)/C(Cl)=C\NN; barrier 105 ± 3 kJ/mol; ΔE = -261 ± 3 kJ/mol
2. CC[SiH2]O.N=[NH+]/[C-]=C/Cl; barrier 117 ± 3 kJ/mol; ΔE = 30 ± 3 kJ/mol
3. CC[SiH2]O.N=[NH+]/[C-]=C\Cl; barrier 119 ± 3 kJ/mol; ΔE = 30 ± 3 kJ/mol
4. CC[SiH](O)/C(Cl)=C/NN; barrier 125 ± 3 kJ/mol; ΔE = -275 ± 3 kJ/mol
5. CC[SiH](O)NNC#CCl.[H][H]; barrier 163 ± 3 kJ/mol; ΔE = -47 ± 3 kJ/mol
6. CC/C(NN)=C(\Cl)[SiH2]O; barrier 221 ± 3 kJ/mol; ΔE = -234 ± 3 kJ/mol

C=CSC(O)(CN)NC
1. CC=S.CNC(=O)CN; barrier 81 ± 3 kJ/mol; ΔE = -30 ± 3 kJ/mol
2. C=CS.CNC(=O)CN; barrier 109 ± 3 kJ/mol; ΔE = -19 ± 3 kJ/mol
3. C=CSC(=O)CN.CN; barrier 147 ± 3 kJ/mol; ΔE = 29 ± 3 kJ/mol
4. C=CS/C(CN)=N\C.O; barrier 201 ± 3 kJ/mol; ΔE = 41 ± 3 kJ/mol